Isomers, calculated energies in eV (gas phase, no zero-point energy; best shapes found; ±0.02 eV)

CCC(=O)C(O)C(=O)O  0.00
CCC(=O)C(O)=C(O)O  0.52
C/C=C(\O)C(O)C(=O)O  0.55
CC[C@]1(O)O[C@H]1C(=O)O  0.74
CCC(=O)C1OC1(O)O  1.34

---

N=C1CC(=O)CO1  0.00
N#CCC(=O)CO  0.13
N#C/C=C(\O)CO  0.32
N#C/C=C(/O)CO  0.35
N#CC/C(O)=C\O  0.62
N=C=CC(=O)CO  0.91
N#C/C=C(/[O-])C[OH2+]  2.27